Easiest reactions found, calculated (gas phase, no zero-point energy; reactants and products apart; closed-shell steps only; machine-learned potential)

**CC(=O)ON(P)CCN**
1. CC(=O)O[PH2]=NCCN; Ea = 30.4 ± 0.7 kcal/mol, energy change -39.4 ± 0.6 kcal/mol  ([2,3] sigmatropic shift)
2. CC(=O)O.NCCN=P; Ea = 32.4 ± 0.6 kcal/mol, energy change -21.7 ± 0.6 kcal/mol  (loss of acetic acid)
3. CC(=O)O.NC/C=N/P; Ea = 39.2 ± 0.6 kcal/mol, energy change -23.9 ± 0.6 kcal/mol  (loss of acetic acid)
4. CC=O.NCC[N+]([O-])=P; Ea = 52.4 ± 0.6 kcal/mol, energy change 30.5 ± 0.6 kcal/mol  (loss of acetaldehyde)
**N[C@@H](O)[C@H]1CO[C@H](Br)[C@@H]1O**
1. N.O=C[C@H]1CO[C@H](Br)[C@@H]1O; Ea = 44.3 ± 0.7 kcal/mol, energy change 13.9 ± 0.7 kcal/mol  (loss of ammonia)
2. N=C[C@H]1CO[C@H](Br)[C@@H]1O.O; Ea = 56.5 ± 0.7 kcal/mol, energy change 12.7 ± 0.7 kcal/mol  (loss of water)
3. N.O/C=C1/CO[C@H](Br)[C@@H]1O; Ea = 66.2 ± 0.7 kcal/mol, energy change 16.1 ± 0.7 kcal/mol  (loss of ammonia)
4. NC=O.O[C@@H]1CCO[C@@H]1Br; Ea = 70.7 ± 0.7 kcal/mol, energy change 0.5 ± 0.7 kcal/mol
5. N[C@@H](O)[C@H](C=O)COCBr; Ea = 93.0 ± 0.7 kcal/mol, energy change 12.1 ± 0.7 kcal/mol
**CCCC(S)C(C)(C)F**
1. C=C(C)C(S)CCC.F; Ea = 60.0 ± 0.6 kcal/mol, energy change 17.8 ± 0.6 kcal/mol  (loss of hydrogen fluoride)
2. CC/C=C/C(C)(C)F.S; Ea = 71.3 ± 0.6 kcal/mol, energy change 20.3 ± 0.6 kcal/mol  (loss of hydrogen sulfide)
3. CC(C)F.CCCC=S; Ea = 84.5 ± 0.6 kcal/mol, energy change 24.6 ± 0.6 kcal/mol
4. CCC(CS)C(C)(C)F; Ea = 98.0 ± 0.7 kcal/mol, energy change 3.3 ± 0.6 kcal/mol
5. C.C=CC(S)C(C)(C)F; Ea = 98.1 ± 2.1 kcal/mol, energy change 21.3 ± 0.6 kcal/mol  (loss of methane)
**C#CC/C(C)=C(/C)CC=O**
1. CC1=C(C)CC(O)C=C=C1; Ea = 40.8 ± 0.4 kcal/mol, energy change 0.4 ± 0.4 kcal/mol
2. C#CC[C@@]1(C)C(=C)C[C@@H]1O; Ea = 58.0 ± 0.4 kcal/mol, energy change 12.3 ± 0.4 kcal/mol
3. C/C(CC=O)=C(\C)C1C=C1; Ea = 71.3 ± 0.4 kcal/mol, energy change 19.9 ± 0.4 kcal/mol
4. C=C1CC(C)=C(C)C1C=O; Ea = 72.2 ± 2.0 kcal/mol, energy change -35.6 ± 0.4 kcal/mol
**C=C(C)[SiH2]C(Br)CNF**
1. C=C(C)[SiH2]C(Br)C=N.F; Ea = 49.3 ± 0.7 kcal/mol, energy change -34.8 ± 0.6 kcal/mol  (loss of hydrogen fluoride)
2. C=C(C)[SiH](Br)CCNF; Ea = 52.3 ± 0.7 kcal/mol, energy change -37.0 ± 0.6 kcal/mol
3. C[C@@]1(CF)NC[C@H](Br)[SiH2]1; Ea = 52.5 ± 2.1 kcal/mol, energy change -49.5 ± 0.7 kcal/mol
4. CC1(C)[SiH2]C(Br)CN1F; Ea = 55.3 ± 0.7 kcal/mol, energy change -12.1 ± 0.6 kcal/mol
5. C=C(C)[SiH2]C(Br)NCF; Ea = 69.9 ± 0.8 kcal/mol, energy change -43.2 ± 0.6 kcal/mol
6. C=C(C)[SiH2]CBr.C=NF; Ea = 100.5 ± 0.6 kcal/mol, energy change 14.8 ± 0.6 kcal/mol
**C=C1ON2CC2(CCl)O1**
1. C=C=O.C=NC(=O)CCl; Ea = 34.1 ± 0.7 kcal/mol, energy change -35.0 ± 0.7 kcal/mol  (loss of ketene)
2. C=C1ONC/C(=C\Cl)O1; Ea = 74.1 ± 0.7 kcal/mol, energy change -4.6 ± 0.6 kcal/mol
**CC1=CC2(F)CCC(N)=C12**
1. CC1=C=C(N)CCC(F)=C1; Ea = 32.4 ± 0.7 kcal/mol, energy change 1.3 ± 0.7 kcal/mol  (ring opening)
2. CC1=C[C@@]2(F)CCC(=N)[C@@H]12; Ea = 56.4 ± 0.7 kcal/mol, energy change -18.1 ± 0.7 kcal/mol  ([1,3] hydrogen shift)
3. CC1=CC2=C1C(N)(F)CC2; Ea = 56.8 ± 0.7 kcal/mol, energy change 28.2 ± 0.7 kcal/mol  ([1,3] shift of a group)
4. CC1=CC2=C1C(N)=CC2.F; Ea = 60.7 ± 0.8 kcal/mol, energy change 44.3 ± 0.7 kcal/mol  (loss of hydrogen fluoride)
**C=C/C([SiH2]C)=C(/C)CCC**
1. C=C(C)/C(=C\CCC)[SiH2]C; Ea = 72.3 ± 0.7 kcal/mol, energy change -2.0 ± 0.7 kcal/mol  ([1,5] shift of a group)
2. CCC/C(C)=C1\[C@@H](C)[Si@@H]1C; Ea = 73.8 ± 0.7 kcal/mol, energy change 12.3 ± 0.7 kcal/mol
**CCC#CC(N)SC**
1. C=S.CCC=C=CN; Ea = 39.7 ± 0.6 kcal/mol, energy change 26.0 ± 0.6 kcal/mol
2. CCC#CC=N.CS; Ea = 47.4 ± 0.6 kcal/mol, energy change 17.3 ± 0.6 kcal/mol  (loss of methanethiol)
3. CC/C=C1/NC1SC; Ea = 88.8 ± 2.1 kcal/mol, energy change 7.1 ± 0.6 kcal/mol
**C=C(CCN)C(N)O**
1. C=C(C=N)CCN.O; Ea = 39.9 ± 0.6 kcal/mol, energy change 8.8 ± 0.6 kcal/mol  (loss of water)
2. C=C(C=O)CCN.N; Ea = 41.1 ± 0.6 kcal/mol, energy change 6.0 ± 0.6 kcal/mol  (loss of ammonia)
3. C=C(C)C(N)O.C=N; Ea = 50.9 ± 0.6 kcal/mol, energy change 20.6 ± 0.6 kcal/mol
4. C[C@@]1(CCN)O[C@H]1N; Ea = 65.5 ± 0.6 kcal/mol, energy change 6.6 ± 0.6 kcal/mol
**C=NCC1(C(O)OC)CCC1**
1. C=NCC1(C=O)CCC1.CO; Ea = 48.7 ± 0.8 kcal/mol, energy change 15.7 ± 0.8 kcal/mol  (loss of methanol)
2. C.C=NCC1(C(=O)O)CCC1; Ea = 98.2 ± 0.8 kcal/mol, energy change -16.8 ± 0.8 kcal/mol  (loss of methane)
**CC1NCCP1.[S-]c1c[nH+]oc1**
1. C[C@@H]1NCCP1[C@H]1NOC=C1S; Ea = 17.5 ± 0.9 kcal/mol, energy change -29.3 ± 0.8 kcal/mol  (addition)
2. C[C@@H]1NCCP1[C@@H]1NOC=C1S; Ea = 17.8 ± 0.8 kcal/mol, energy change -28.1 ± 0.8 kcal/mol  (addition)